Computed reactions and their energies (electronic energies, gas phase; products apart; closed-shell steps only; ±0.03 eV)

Reactant: COCC(O)[Si](C)(C)C
Product: C=[Si](C)C.COCCO
Reaction energy: 2.18 eV

Reactant: COCC(O)[Si](C)(C)C
Product: COC.C[Si](C)(C)C=O
Reaction energy: 0.97 eV

Reactant: C=C[C@H](C)[C@H](F)C(C)C
Product: C=C/C(C)=C/C(C)C.F
Reaction energy: 0.44 eV

Reactant: C=C[C@H](C)[C@H](F)C(C)C
Product: C=CC(C)C=C(C)C.F
Reaction energy: 0.61 eV

Reactant: C=C[C@H](C)[C@H](F)C(C)C
Product: C#C.CCC(F)C(C)C
Reaction energy: 1.67 eV

Reactant: CP(C)CC(O)[Si](C)(C)C
Product: CP(C)/C=C/[Si](C)(C)C.O
Reaction energy: 0.37 eV

Reactant: CP(C)CC(O)[Si](C)(C)C
Product: CP(C)/C=C\[Si](C)(C)C.O
Reaction energy: 0.42 eV

Reactant: CP(C)CC(O)[Si](C)(C)C
Product: C=C[Si](C)(C)C.CP(C)O
Reaction energy: 0.13 eV

Reactant: CP(C)CC(O)[Si](C)(C)C
Product: CP(C)C.C[Si](C)(C)C=O
Reaction energy: 0.79 eV

Reactant: CCC(CCl)C(=O)CO
Product: CC[C@H](CCl)[C@@]1(O)CO1
Reaction energy: 0.87 eV

Reactant: CCC(CCl)C(=O)CO
Product: C=C(CC)C(=O)CO.Cl
Reaction energy: 0.66 eV

Reactant: CCC(CCl)C(=O)CO
Product: C=C.OC/C(O)=C/CCl
Reaction energy: 1.61 eV

Reactant: CCC(CCl)C(=O)CO
Product: CCC(CCl)/C(O)=C\O
Reaction energy: 0.55 eV

Reactant: CCC(CCl)C(=O)CO
Product: CC/C(CCl)=C(/O)CO
Reaction energy: 0.50 eV

Reactant: CCC(CCl)C(=O)CO
Product: CC/C(CCl)=C(\O)CO
Reaction energy: 0.48 eV

Reactant: CCC(CCl)C(=O)CO
Product: C=O.CCCCCl.[C-]#[O+]
Reaction energy: 1.12 eV

Reactant: CCC(CCl)C(=O)CO
Product: C=O.CCC(C=O)CCl
Reaction energy: 1.13 eV

Reactant: C[C@H](N)C(O)(O)[C@@H](N)CNN
Product: C=C(N)C(O)(O)C(C)N.NN
Reaction energy: 0.64 eV

Reactant: C[C@H](N)C(O)(O)[C@@H](N)CNN
Product: CC(N)/C(O)=C(\N)CNN.O
Reaction energy: 0.85 eV

Reactant: C=C(C)N1[C@@H](C)O[C@H]1CC
Product: C=C(C)/N=C/CC.CC=O
Reaction energy: 0.20 eV

Reactant: C=C(C)N1[C@@H](C)O[C@H]1CC
Product: C=C(C)/N=C/C.CCC=O
Reaction energy: 0.19 eV

Reactant: C=C(C)N1[C@@H](C)O[C@H]1CC
Product: C=COC(CC)N=C(C)C
Reaction energy: -0.14 eV